Easiest reactions found, calculated (gas phase, electronic energies; products apart; closed-shell steps only; machine-learned potential)

Start: C1NN[SiH2]OCO1

| product | barrier (kcal/mol) | reaction energy (kcal/mol) |
|---|---|---|
| N[SiH]1NCOCO1 | 65.5 ± 0.6 | -52.8 ± 0.5 |
| C=NN[SiH2]OCO | 66.3 ± 0.5 | 4.2 ± 0.5 |
| C1OCN2N[SiH]2O1.[H][H] | 71.1 ± 0.5 | 40.0 ± 0.5 |
| N=COCO[SiH2]N | 74.7 ± 2.1 | -26.0 ± 0.5 |
| N=NCOCO[SiH3] | 84.2 ± 0.5 | 41.3 ± 0.5 |
| O=COCNN[SiH3] | 91.2 ± 0.5 | 26.8 ± 0.5 |

---

Start: CC(P)NC=C=O

| product | barrier (kcal/mol) | reaction energy (kcal/mol) |
|---|---|---|
| C/C(P)=[NH+]\C=C\[O-] | 31.2 ± 0.5 | -0.8 ± 0.5 |
| C[C@@H]1N[C@@H](C=O)P1 | 39.4 ± 2.1 | -13.5 ± 0.5 |
| C=CP.N=CC=O | 55.1 ± 0.5 | 10.2 ± 0.5 |
| CC1NC=C(O)P1 | 57.3 ± 0.5 | -20.3 ± 0.5 |